Calculated start, saddle point and product (gas phase, electronic energies; ±0.5 kcal/mol)

CC[C@]1(N)COC[C@@]1(C)F → CCC1=COCC1(C)F.N (loss of ammonia)

24
reactant, positions in Å
C -0.859 1.735 -1.500
C 0.163 1.503 -0.393
C -0.131 0.290 0.490
N -1.444 0.327 1.135
C 0.921 0.125 1.589
O 1.063 -1.271 1.853
C 0.186 -1.997 1.004
C -0.022 -1.086 -0.198
C 1.097 -1.206 -1.205
F -1.214 -1.409 -0.847
H -1.848 1.936 -1.091
H -0.943 0.870 -2.156
H -0.575 2.594 -2.107
H 0.199 2.384 0.255
H 1.160 1.404 -0.825
H -1.565 1.208 1.617
H -2.178 0.247 0.444
H 1.890 0.519 1.278
H 0.608 0.641 2.500
H -0.774 -2.182 1.488
H 0.665 -2.938 0.744
H 2.053 -0.992 -0.728
H 1.125 -2.225 -1.586
H 0.956 -0.524 -2.040

24
transition state, 71.0 kcal/mol above the reactant
C -0.708 1.823 -1.463
C 0.309 1.505 -0.370
C 0.006 0.290 0.486
N -1.375 0.474 1.153
C 0.863 0.089 1.745
O 1.397 -1.268 1.646
C 0.398 -1.992 1.002
C 0.015 -1.094 -0.179
C 1.003 -1.228 -1.309
F -1.263 -1.437 -0.662
H -1.683 2.085 -1.050
H -0.861 0.976 -2.129
H -0.377 2.671 -2.061
H 0.412 2.363 0.302
H 1.294 1.355 -0.810
H -1.764 1.405 1.023
H -2.059 -0.227 0.874
H 1.728 0.752 1.792
H -0.857 0.328 2.139
H -0.485 -2.141 1.644
H 0.784 -2.960 0.688
H 2.004 -1.049 -0.923
H 0.956 -2.243 -1.699
H 0.798 -0.531 -2.118

24
product, +5.3 kcal/mol relative to the reactant
C -0.421 2.003 -1.124
C 0.921 1.515 -0.580
C 0.822 0.237 0.189
N -2.466 0.831 1.724
C 1.025 0.051 1.496
O 0.847 -1.220 1.953
C 0.664 -2.028 0.781
C 0.360 -1.076 -0.371
C 0.925 -1.489 -1.707
F -1.053 -1.026 -0.537
H -1.128 2.157 -0.312
H -0.855 1.277 -1.811
H -0.292 2.942 -1.661
H 1.349 2.277 0.074
H 1.626 1.388 -1.406
H -3.465 0.703 1.623
H -2.025 0.204 1.063
H 1.299 0.771 2.251
H -2.226 0.493 2.648
H -0.153 -2.723 0.952
H 1.592 -2.571 0.597
H 2.012 -1.512 -1.665
H 0.557 -2.476 -1.984
H 0.619 -0.779 -2.472

Changing bonds at start, saddle and product (Å; atoms numbered as listed): C3-N4 1.46, 1.54, 3.68; C5-H19 1.09, 1.78, 3.48; N4-H19 2.48, 1.12, 1.01


C[C@]1(Cl)O[C@H]1N → CC(O)(Cl)C=N

12
reactant, positions in Å
C 1.324 -1.048 -0.572
C -0.013 -0.525 -0.150
Cl -0.935 -1.739 0.765
O -0.756 0.183 -1.099
C -0.307 0.874 0.123
N -1.226 1.284 1.089
H 1.872 -0.258 -1.082
H 1.890 -1.388 0.292
H 1.189 -1.883 -1.256
H 0.467 1.602 -0.086
H -1.917 0.575 1.287
H -1.674 2.153 0.844

12
transition state, 58.5 kcal/mol above the reactant
C 1.114 -0.989 -0.704
C -0.104 -0.365 -0.088
Cl -1.013 -1.594 0.861
O -0.883 0.357 -0.990
C -0.019 0.958 0.572
N -1.107 1.466 1.176
H 1.690 -0.218 -1.213
H 1.727 -1.474 0.051
H 0.796 -1.728 -1.436
H 0.785 1.613 0.254
H -1.579 0.709 1.676
H -1.493 1.095 -0.004

12
product, -9.3 kcal/mol relative to the reactant
C 1.019 -0.858 -0.589
C -0.285 -0.201 -0.203
Cl -1.293 -1.396 0.711
O -0.932 0.161 -1.381
C -0.048 1.031 0.657
N -0.398 1.257 1.851
H 1.629 -0.135 -1.129
H 1.552 -1.190 0.298
H 0.819 -1.708 -1.236
H 0.499 1.802 0.113
H -0.902 0.450 2.223
H -1.749 0.617 -1.157

Changing bonds at start, saddle and product (Å; atoms numbered as listed): O4-C5 1.47, 1.88, 2.39; N6-H12 1.01, 1.30, 3.36; O4-H12 2.92, 1.37, 0.96


O=P1(O)OC[SiH3-]O1 → COP(=O)([O-])O[SiH3]

13
reactant, positions in Å
C 0.978 0.936 -0.035
O -0.266 1.601 0.259
P -1.520 0.605 0.273
O -2.776 1.338 0.153
O -1.441 -0.113 1.723
O -1.114 -0.481 -0.720
Si 0.806 -0.822 -0.774
H 1.571 0.867 0.883
H 1.535 1.571 -0.728
H -0.906 -0.908 1.638
H 0.603 -1.124 -2.212
H 0.577 -1.932 0.203
H 2.348 -0.982 -0.799

13
transition state, 29.5 kcal/mol above the reactant
C 1.051 0.844 0.881
O -0.142 1.694 0.448
P -1.336 0.716 0.217
O -2.638 1.338 0.003
O -1.257 -0.301 1.423
O -0.905 -0.170 -1.045
Si 0.401 -1.140 -1.265
H 1.341 1.290 1.840
H 1.839 1.104 0.168
H -0.242 -0.335 1.508
H 0.013 -1.920 -2.474
H 0.630 -2.129 -0.200
H 1.639 -0.436 -1.642

13
product, -21.0 kcal/mol relative to the reactant
C 1.165 1.413 0.815
O -0.216 1.695 0.741
P -1.209 0.444 0.456
O -2.576 0.972 0.459
O -0.759 -0.737 1.252
O -0.751 0.037 -1.067
Si -0.127 -1.473 -1.208
H 1.670 2.332 1.109
H 1.552 1.094 -0.156
H 1.365 0.628 1.544
H 0.129 -1.609 -2.670
H -1.038 -2.576 -0.853
H 1.187 -1.665 -0.562

Changing bonds at start, saddle and product (Å; atoms numbered as listed): C1-Si7 1.91, 2.99, 3.75; O5-H10 0.96, 1.02, 2.54; C1-H10 3.12, 1.86, 1.09